Easiest reactions found, calculated (gas phase, no zero-point energy; reactants and products apart; closed-shell steps only)

Reactions of C=C[C@@H]1O[C@@](F)(Cl)CN1C
- C/C=C\OC(F)(Cl)/C=N/C: barrier 2.23 ± 0.03 eV, reaction energy 0.54 ± 0.03 eV
- C=NCC(F)(Cl)O/C=C/C: barrier 2.70 ± 0.03 eV, reaction energy 0.48 ± 0.03 eV

* * *

Reactions of C/C=C/N=C\C=S
- C[C@@H]1C=N[C@H]2S[C@@H]12: barrier 1.19 ± 0.02 eV, reaction energy -0.83 ± 0.02 eV
- CC/C=N\C=C=S: barrier 1.46 ± 0.02 eV, reaction energy 0.24 ± 0.02 eV  ([1,5] hydrogen shift)

* * *

Reactions of CC(CO)N=S
- C/C=N/S.C=O: barrier 1.34 ± 0.09 eV, reaction energy 0.16 ± 0.09 eV  (loss of formaldehyde)
- C/C=N\S.C=O: barrier 1.38 ± 0.09 eV, reaction energy 0.18 ± 0.09 eV  (loss of formaldehyde)
- CC(C=O)NS: barrier 1.83 ± 0.09 eV, reaction energy -0.82 ± 0.09 eV
- C/C(CO)=[NH+]\[S-]: barrier 1.85 ± 0.09 eV, reaction energy -0.70 ± 0.09 eV  ([1,2] hydrogen shift)
- CC1COSN1: barrier 2.05 ± 0.09 eV, reaction energy -0.59 ± 0.09 eV
- C/C(CO)=N/S: barrier 2.30 ± 0.09 eV, reaction energy -0.75 ± 0.09 eV  ([1,3] hydrogen shift)

* * *

Reactions of C/N=C(\CC(N)=O)C(N)=O
- C/N=C(\CC(N)=O)C(=N)O: barrier 2.18 ± 0.03 eV, reaction energy 0.75 ± 0.03 eV  ([1,3] hydrogen shift)
- C=C([N-]C)C(=[NH2+])O.N=C=O: barrier 2.76 ± 0.03 eV, reaction energy 3.19 ± 0.03 eV  (loss of isocyanic acid)

* * *

Reactions of CC1=NNC1N
- C/C(=C\N)N=N: barrier 0.89 ± 0.02 eV, reaction energy -0.39 ± 0.02 eV  (ring opening)
- CC#N.N=CN: barrier 1.75 ± 0.09 eV, reaction energy -1.38 ± 0.02 eV  (retro-[2+2] cycloaddition)
- C/C(C=N)=N/N: barrier 2.41 ± 0.02 eV, reaction energy -0.52 ± 0.02 eV
- CC1=[NH+][N-]C1N: barrier 3.06 ± 0.02 eV, reaction energy 1.33 ± 0.02 eV  ([1,2] hydrogen shift)
- C=C1NNC1N: barrier 3.42 ± 0.02 eV, reaction energy 0.43 ± 0.02 eV  ([1,3] hydrogen shift)
- C[C@@]12NN[C@@H]1N2: barrier 3.78 ± 0.02 eV, reaction energy 1.10 ± 0.02 eV

* * *

Reactions of C/N=C(/CC(C)C)C(C)C
- C=C(NC)C(C)C.C=CC: barrier 2.60 ± 0.03 eV, reaction energy 1.12 ± 0.03 eV  (loss of propene)
- CN/C(=C\C(C)C)C(C)C: barrier 2.89 ± 0.03 eV, reaction energy 0.15 ± 0.03 eV  ([1,3] hydrogen shift)
- C.C=N/C(=C/C)CC(C)C: barrier 3.43 ± 0.03 eV, reaction energy 0.84 ± 0.03 eV  (loss of methane)
- C.C=N/C(=C\C)CC(C)C: barrier 3.77 ± 0.03 eV, reaction energy 0.85 ± 0.03 eV  (loss of methane)

* * *

Reactions of C=C=C([C@@H](C)O)[C@@H](N)F
- C=C=C(C=N)C(C)O.F: barrier 1.63 ± 0.03 eV, reaction energy 0.43 ± 0.03 eV  (loss of hydrogen fluoride)
- CC#CC(N)F.CC=O: barrier 1.94 ± 0.03 eV, reaction energy 0.67 ± 0.03 eV  (loss of acetaldehyde)
- CC#CC(C)O.N=CF: barrier 2.32 ± 0.03 eV, reaction energy 0.83 ± 0.03 eV
- C=CO.CC#CC(N)F: barrier 2.62 ± 0.03 eV, reaction energy 1.07 ± 0.03 eV
- C=C=C(C=C)C(N)F.O: barrier 3.06 ± 0.03 eV, reaction energy 0.56 ± 0.03 eV  (loss of water)
- C=C=CC(N)F.CC=O: barrier 3.59 ± 0.03 eV, reaction energy 0.80 ± 0.03 eV  (loss of acetaldehyde)

* * *

Reactions of CC12CCOC1=C2Cl
- C=C.CC1=C(Cl)C1=O: barrier 1.05 ± 0.02 eV, reaction energy -0.53 ± 0.02 eV  (retro-[4+2] cycloaddition)
- CC12OCCC1=C2Cl: barrier 3.49 ± 0.03 eV, reaction energy -0.55 ± 0.02 eV  ([1,3] shift of a group)

* * *

Reactions of BC(NOCO)C(=C)P
- BC(=N)C(=C)P.OCO: barrier 2.11 ± 0.03 eV, reaction energy -1.00 ± 0.03 eV
- C=C(P)C1[BH2-][OH+]N1.C=O: barrier 2.24 ± 0.03 eV, reaction energy 0.86 ± 0.03 eV  (loss of formaldehyde)
- BC(NO)C(=C)P.C=O: barrier 2.57 ± 0.03 eV, reaction energy 0.66 ± 0.03 eV  (loss of formaldehyde)

* * *

Reactions of C/N=C(\C)C(C)C
- CNC(C)=C(C)C: barrier 2.93 ± 0.02 eV, reaction energy 0.24 ± 0.02 eV  ([1,3] hydrogen shift)
- CN[C@@]1(C)C[C@H]1C: barrier 3.03 ± 0.02 eV, reaction energy 0.63 ± 0.02 eV
- [CH2-]/[NH+]=C(\C)C(C)C: barrier 3.11 ± 0.02 eV, reaction energy 1.41 ± 0.02 eV  ([1,2] hydrogen shift)
- C=NC(C)C(C)C: barrier 3.81 ± 0.02 eV, reaction energy 0.13 ± 0.02 eV  ([1,3] hydrogen shift)

* * *

Reactions of C/N=C(\C=O)CC1CCC1
- C=C.C=CC/C(C=O)=N/C: barrier 2.95 ± 0.09 eV, reaction energy 1.00 ± 0.03 eV  (retro-[2+2] cycloaddition)
- CN/C(C=O)=C\C1CCC1: barrier 3.03 ± 0.03 eV, reaction energy -0.11 ± 0.03 eV  ([1,3] hydrogen shift)
- C=CC(C)C/C(C=O)=N/C: barrier 3.50 ± 0.09 eV, reaction energy -0.20 ± 0.03 eV

* * *

Reactions of BCC(N)O.O=c1nc(Cl)[pH]o1
- N[C@@H](O)CBO[C@H]1N=C(Cl)PO1: barrier 0.28 ± 0.04 eV, reaction energy -1.92 ± 0.04 eV  (addition)